Easiest reactions found, calculated (gas phase, electronic energies; relative to separate molecules; products apart, ions in contact; closed-shell steps only; from a machine-learned potential)

Start: S=C=C(Br)[C@@H]1[C@@H]2NCN12
* [S-]C1=C(Br)C2C3N2C[NH+]13, activation energy 6.0 ± 0.7 kcal/mol, ΔE -1.9 ± 0.7 kcal/mol
* C=NC(C=N)C(Br)=C=S, activation energy 14.3 ± 0.6 kcal/mol, ΔE -28.1 ± 0.7 kcal/mol
* S=C/C(Br)=C\C1N=CN1, activation energy 28.3 ± 0.8 kcal/mol, ΔE -28.2 ± 0.6 kcal/mol
* S=C/C(Br)=C\N1C=NC1, activation energy 34.2 ± 0.7 kcal/mol, ΔE -27.4 ± 0.6 kcal/mol
* S=C=C=CN1CNC1Br, activation energy 35.5 ± 0.6 kcal/mol, ΔE -19.7 ± 0.7 kcal/mol
* SC1=C(Br)[C@@H]2[C@@H]3N[C@H]1N23, activation energy 63.2 ± 0.8 kcal/mol, ΔE -24.7 ± 0.6 kcal/mol

* * *

Start: CN/C=C/CCOC
* C/N=C/CCCOC, activation energy 63.1 ± 0.6 kcal/mol, ΔE -3.1 ± 0.6 kcal/mol
* C=C/C=C/NC.CO, activation energy 72.3 ± 0.6 kcal/mol, ΔE +11.2 ± 0.6 kcal/mol
* CN/C=C/C(C)OC, activation energy 102.7 ± 0.6 kcal/mol, ΔE -3.8 ± 0.6 kcal/mol

* * *

Start: CNC#CSC(N)NC=N
* CNC=C=S.N=CNC=N, activation energy 23.9 ± 0.7 kcal/mol, ΔE +5.0 ± 0.7 kcal/mol
* CNC#C[S-].N=C/[NH+]=C/N, activation energy 27.5 ± 0.7 kcal/mol, ΔE +8.6 ± 0.7 kcal/mol
* CNC(=C=S)C(N)NC=N, activation energy 27.8 ± 0.7 kcal/mol, ΔE -12.5 ± 0.7 kcal/mol
* CNC#CSC=N.N=CN, activation energy 36.3 ± 0.7 kcal/mol, ΔE +15.7 ± 0.7 kcal/mol

* * *

Start: ClC#CC1NS1
* [S-]/[NH+]=C/C#CCl, activation energy 24.6 ± 2.0 kcal/mol, ΔE -5.7 ± 0.4 kcal/mol
* N=C(S)C#CCl, activation energy 48.0 ± 2.0 kcal/mol, ΔE -21.4 ± 0.4 kcal/mol
* ClC1=C=CNS1, activation energy 51.5 ± 0.5 kcal/mol, ΔE -14.5 ± 0.4 kcal/mol
* ClC1=[C-]C2S[NH+]12, activation energy 61.7 ± 0.4 kcal/mol, ΔE +60.9 ± 0.5 kcal/mol

* * *

Start: NC1=NN1CO.O=C(Cl)C#CF
* NC1=N[N+]1(CO)C(F)=C=C([O-])Cl, activation energy 1.9 ± 0.8 kcal/mol, ΔE -16.3 ± 0.9 kcal/mol
* N/C(=N/CO)N1C(F)=C1C(=O)Cl, activation energy 4.2 ± 0.8 kcal/mol, ΔE -40.6 ± 0.8 kcal/mol

* * *

Start: B[C@@H](C)[C@](C)(F)CCC
* CCBC(C)(F)CCC, activation energy 46.8 ± 0.7 kcal/mol, ΔE -5.5 ± 0.6 kcal/mol
* BC(C)/C(C)=C\CC.F, activation energy 61.9 ± 0.6 kcal/mol, ΔE +15.8 ± 0.6 kcal/mol
* B/C(C)=C(\F)CCC.C, activation energy 95.6 ± 0.6 kcal/mol, ΔE +15.3 ± 0.6 kcal/mol
* BCC.C=C(F)CCC, activation energy 99.1 ± 2.1 kcal/mol, ΔE +25.7 ± 0.6 kcal/mol
* B[C@@H](C)C[C@H](F)CCC, activation energy 112.4 ± 2.1 kcal/mol, ΔE +4.3 ± 0.6 kcal/mol